Easiest reactions found, calculated (electronic energies, gas phase; reactants and products apart; closed-shell steps only)

reactant: C=C(C)CC(C)([SiH3])OC
product: C=C(C)CC(C)[SiH2]OC
barrier: 50 ± 1 kcal/mol
reaction energy: -41 ± 1 kcal/mol

reactant: C=C(C)CC(C)([SiH3])OC
product: C=C(C)C.C=C([SiH3])OC
barrier: 57 ± 1 kcal/mol
reaction energy: 16 ± 1 kcal/mol

reactant: C=C(C)CC(C)([SiH3])OC
product: COC1(C)CC(C)(C)[SiH2]1
barrier: 62 ± 1 kcal/mol
reaction energy: -6 ± 1 kcal/mol

reactant: C=C(C)CC(C)([SiH3])OC
product: C=C(C)CC(=C)[SiH3].CO
barrier: 66 ± 1 kcal/mol
reaction energy: 12 ± 1 kcal/mol

reactant: C=C(C)CC(C)([SiH3])OC
product: CO[C@@]1([SiH3])CC[C@@H](C)C1
barrier: 106 ± 1 kcal/mol
reaction energy: -15 ± 1 kcal/mol

reactant: C=C(N)C(O)(Cl)Cl
product: C=C(N)C(=O)Cl.Cl
barrier: 28 ± 1 kcal/mol
reaction energy: -4 ± 1 kcal/mol

reactant: C=C(N)C(O)(Cl)Cl
product: N/C(CCl)=C(\O)Cl
barrier: 44 ± 2 kcal/mol
reaction energy: -2 ± 1 kcal/mol

reactant: C=C(N)C(O)(Cl)Cl
product: N[C@@]1(Cl)C[C@@]1(O)Cl
barrier: 53 ± 1 kcal/mol
reaction energy: 11 ± 1 kcal/mol

reactant: C=C(N)C(O)(Cl)Cl
product: CC(=N)C(O)(Cl)Cl
barrier: 67 ± 1 kcal/mol
reaction energy: -3 ± 1 kcal/mol

reactant: C=C(C)C(=O)S.CNN/C=C/N
product: C=C(C)C(=O)SC(CN)NNC
barrier: 20 ± 1 kcal/mol
reaction energy: -24 ± 1 kcal/mol

reactant: C=C(C)C(=O)S.CNN/C=C/N
product: CNN/C(=C/N)C/C(C)=C(/O)S
barrier: 71 ± 1 kcal/mol
reaction energy: -9 ± 1 kcal/mol

reactant: C/C(O)=C(\N)Br.CC1(S)C=CN1
product: C/C(O)=C(\N)Br.CC1([S-])CC=[NH+]1
barrier: 22 ± 1 kcal/mol
reaction energy: 15 ± 1 kcal/mol

reactant: C/C(O)=C(\N)Br.CC1(S)C=CN1
product: CC(=O)[C@@](N)(Br)[C@H]1CN[C@@]1(C)S
barrier: 32 ± 1 kcal/mol
reaction energy: -47 ± 1 kcal/mol

reactant: C/C(O)=C(\N)Br.CC1(S)C=CN1
product: C/C(O[C@@H]1CN[C@]1(C)S)=C(\N)Br
barrier: 56 ± 1 kcal/mol
reaction energy: -20 ± 1 kcal/mol

reactant: OC(O)CC=S
product: C=CS.O=CO
barrier: 33 ± 1 kcal/mol
reaction energy: 3 ± 1 kcal/mol

reactant: OC(O)CC=S
product: O[C@@H]1C[C@@H](S)O1
barrier: 47 ± 1 kcal/mol
reaction energy: 9 ± 1 kcal/mol

reactant: OC(O)CC=S
product: O.O=CCC=S
barrier: 48 ± 1 kcal/mol
reaction energy: 12 ± 1 kcal/mol

reactant: OC(O)CC=S
product: O[C@@H]1C[C@@H](O)S1
barrier: 52 ± 1 kcal/mol
reaction energy: 2 ± 1 kcal/mol

reactant: OC(O)CC=S
product: OC(O)/C=C\S
barrier: 63 ± 1 kcal/mol
reaction energy: 1 ± 1 kcal/mol

reactant: OC(O)CC=S
product: OC1CCSO1
barrier: 77 ± 1 kcal/mol
reaction energy: 2 ± 1 kcal/mol

reactant: OC(O)CC=S
product: O=C(O)CC=S.[H][H]
barrier: 82 ± 1 kcal/mol
reaction energy: 10 ± 1 kcal/mol

reactant: C=C(C)[C@@](C)(N)[Si@@H](C)CC
product: C=C(C)C(C)([NH3+])[Si-](C)CC
barrier: 59 ± 1 kcal/mol
reaction energy: 54 ± 1 kcal/mol

reactant: C=C(C)[C@@](C)(N)[Si@@H](C)CC
product: C=C(C)[C@@H](C)[Si@@](C)(N)CC
barrier: 65 ± 1 kcal/mol
reaction energy: -33 ± 1 kcal/mol

reactant: C=C(C)[C@@](C)(N)[Si@@H](C)CC
product: C.C=C(C)C(=N)[SiH](C)CC
barrier: 79 ± 2 kcal/mol
reaction energy: 10 ± 1 kcal/mol

reactant: C=C(C)[C@@](C)(N)[Si@@H](C)CC
product: C[C@@H]1[Si@H](C)[C@](C)(N)C1(C)C
barrier: 91 ± 1 kcal/mol
reaction energy: 0 ± 1 kcal/mol

reactant: C=C(C)[C@@](C)(N)[Si@@H](C)CC
product: C/C=[SiH]\C.C=C(C)C(C)N
barrier: 92 ± 1 kcal/mol
reaction energy: 46 ± 1 kcal/mol